Computed reactions and their energies (electronic energies, gas phase; reactants and products apart; closed-shell steps only; machine-learned potential)

N=C[C@@H](F)[C@@H](F)C(N)=O
- F.N=C/C(F)=C\C(=N)O: energy change +83 ± 3 kJ/mol
- N.O=C1N=C[C@@H](F)[C@H]1F: energy change +94 ± 3 kJ/mol
- N[C@@]1(O)N=C[C@@H](F)[C@H]1F: energy change +34 ± 3 kJ/mol
- N=CC(F)/C(F)=C(/N)O: energy change +103 ± 3 kJ/mol
- F.N=C=CC(F)C(N)=O: energy change +66 ± 3 kJ/mol

* * *

C/C(O)=C(/O)S.S=NCC#CS
- C/C(O)=C(/O)S.[S-]NC=C=C=[SH+]: energy change -73 ± 9 kJ/mol

* * *

N=COC=O.O[C@@]12CC[C@@H]1O2
- O=CO[C@@H]1N[C@H]1CCC(=O)O: energy change -229 ± 3 kJ/mol
- N=CO.O=CO[C@@]12CC[C@@H]1O2: energy change -22 ± 3 kJ/mol

* * *

CC(=O)C#CCl.ClCN1C=CS1
- CC([O-])=C=C(Cl)C1C=[N+](CCl)S1: energy change +79 ± 4 kJ/mol

* * *

NC1C=C=NCOC1
- N#C[C@@H]1COC[C@H]1N: energy change -178 ± 2 kJ/mol
- C=O.N#C[C@@H]1C[C@H]1N: energy change -43 ± 3 kJ/mol
- C#CN1COCC1N: energy change +7 ± 2 kJ/mol
- C#CNCOCC=N: energy change +61 ± 2 kJ/mol
- C=N/C=C/C(N)C=O: energy change -85 ± 2 kJ/mol
- C=C=NCOCC=N: energy change -2 ± 2 kJ/mol
- C/C(N)=C\C#N.C=O: energy change -118 ± 2 kJ/mol
- NC1=NCOCC=C1: energy change -149 ± 2 kJ/mol
- [CH2-][OH+]CN=C=CC=N: energy change +331 ± 2 kJ/mol

* * *

CC(O)(Cl)N1C2N=S21
- CC(=O)N1C2N=S21.Cl: energy change -4 ± 2 kJ/mol
- CC(O)(Cl)/N=C/N=S: energy change +40 ± 9 kJ/mol
- C/C(O)=N\C(Cl)N=S: energy change +12 ± 9 kJ/mol
- CC(O)(Cl)/N=C\N=S: energy change +40 ± 9 kJ/mol